Computed reactant, transition state and product (electronic energies, gas phase; from a machine-learned potential, ±0.8 kcal/mol)

COC(C)(C)C(Br)/C(C)=C/O → COC(C)(C)/C=C(/C)C(O)Br ([1,3] shift of a group)

Reactant (Å):
C -1.8 1.4 -1.9
O -0.6 0.8 -1.3
C -0.7 0.7 0.1
C -1.1 1.9 0.8
C -1.6 -0.5 0.5
C 0.7 0.3 0.6
Br 2.0 1.8 0.2
C 1.4 -1.0 0.2
C 2.4 -1.5 1.1
C 1.1 -1.6 -1.0
O 1.6 -2.7 -1.5
H -1.6 1.2 -3.0
H -2.7 0.9 -1.6
H -1.8 2.4 -1.7
H -1.0 1.9 1.9
H -0.6 2.8 0.4
H -2.2 2.1 0.6
H -1.6 -0.6 1.6
H -1.4 -1.4 0.0
H -2.7 -0.2 0.3
H 0.7 0.3 1.7
H 3.3 -0.9 1.1
H 2.8 -2.5 0.8
H 2.0 -1.6 2.1
H 0.4 -1.2 -1.7
H 2.3 -3.0 -0.9

Transition state (Å), 30.6 kcal/mol above it:
C -2.0 0.9 -1.8
O -1.0 0.1 -1.2
C -0.9 0.3 0.3
C -1.0 1.8 0.7
C -2.0 -0.5 0.9
C 0.4 -0.3 0.8
Br 2.4 1.9 0.0
C 1.4 -1.0 0.1
C 2.5 -1.5 1.0
C 1.5 -0.9 -1.2
O 2.6 -1.3 -1.9
H -2.0 0.5 -2.8
H -3.0 0.7 -1.4
H -1.8 1.9 -1.8
H -0.8 1.9 1.7
H -0.3 2.4 0.1
H -2.1 2.1 0.5
H -2.0 -0.4 2.0
H -1.9 -1.6 0.7
H -3.0 -0.1 0.6
H 0.4 -0.2 1.8
H 3.3 -0.9 0.9
H 2.8 -2.5 0.6
H 2.2 -1.6 2.0
H 0.8 -0.4 -1.9
H 3.2 -1.6 -1.2

Product (Å), at 0.0 kcal/mol:
C -2.1 0.7 -1.8
O -1.1 -0.1 -1.1
C -1.0 0.1 0.3
C -1.1 1.6 0.7
C -2.2 -0.6 0.9
C 0.2 -0.5 0.8
Br 2.6 1.6 -0.9
C 1.5 -0.6 0.3
C 2.6 -1.2 1.1
C 1.8 -0.2 -1.1
O 2.6 -1.0 -1.8
H -2.0 0.3 -2.8
H -3.1 0.5 -1.4
H -1.9 1.7 -1.8
H -0.9 1.7 1.8
H -0.3 2.1 0.2
H -2.0 2.1 0.5
H -2.2 -0.5 2.0
H -2.2 -1.7 0.7
H -3.2 -0.2 0.6
H 0.2 -0.8 1.9
H 3.5 -0.6 1.0
H 2.9 -2.2 0.6
H 2.3 -1.4 2.1
H 0.9 0.0 -1.7
H 3.4 -1.2 -1.3

Changing bonds at start, saddle and product (Å; atoms numbered as listed): C6–Br7 1.99, 3.02, 3.67; Br7–C10 3.67, 3.15, 2.02